Calculated reaction energies (gas phase, electronic energies; products apart; closed-shell steps only; ±0.6 kcal/mol)

Start: CO[C@]1(C)[C@H](C)[C@H]1N

| product | reaction energy (kcal/mol) | kind |
|---|---|---|
| C=CC(C)(CN)OC | -4.7 |  |
| CC(=O)[C@H](C)[C@H](C)N | -33.3 |  |
| C=C1[C@H](C)[C@H]1N.CO | 29.9 | loss of methanol |
| CCC(C)(C=N)OC | -11.2 |  |